Computed reactions, easiest found (electronic energies, gas phase; products apart; closed-shell steps only; ±0.6 kcal/mol)

product, barrier, reaction energy (kcal/mol)

# C[C@@]1(P)CC[C@@H](O)C1
CC1=CC(O)CC1.P	65.1	20.3
CC1(P)C=CCC1.O	66.6	11.1  (loss of water)
CC1(P)CC=CC1.O	71.8	12.0  (loss of water)
CCC(C)(P)CC=O	84.3	7.6
CC(C)(P)CCC=O	85.1	6.5

* * *

# CSC(C)(O)CBr
CC(=O)CBr.CS	49.6	13.4  (loss of methanethiol)
C=C(O)CBr.CS	63.6	23.3  (loss of methanethiol)
CS/C(C)=C\Br.O	69.3	18.2  (loss of water)
CS/C(C)=C/Br.O	74.3	16.1  (loss of water)
C=C(CBr)SC.O	75.6	15.9  (loss of water)
CBr.CSC(C)=O	83.7	3.8  (loss of bromomethane)
C.CSC(=O)CBr	88.5	4.6  (loss of methane)

* * *

# COC1COC(C#N)=N1
C=O.N#CC1N=CCO1	56.9	21.6  (loss of formaldehyde)
COC/C=N\C(=O)C#N	62.4	9.4
CO/C(C)=N/C(=O)C#N	63.4	-13.5
CO/C(CO)=N/[C]C#N	88.2	45.4
COC1CN=C(C#N)O1	108.0	-4.1